Calculated relative energies of isomers, kcal/mol (gas phase, no zero-point energy; best shapes found; from a machine-learned potential, ±0.7 kcal/mol)

CC1CCP(C)SC1(N)N < CC(CCP(C)S)C(=N)N < CCCCP(C)SC(=N)N < C[C@H]1CCP(C)[NH2+][C@]1(N)[S-] < C=PCCC(C)C(N)(N)S
0.0, 2.0, 4.4, 25.0, 36.5

---

BN/C=N/C#N < BN(C#N)C=N < B1N=CN2NC12 < BC1NN1C#N
0.0, 9.8, 53.8, 86.1